Calculated start, saddle point and product (gas phase, electronic energies; from a machine-learned potential, ±0.6 kcal/mol)

C/C(O)=C(\S)C(F)=S → CC(=O)/C(S)=C(/F)S ([1,5] hydrogen shift)

Reactant (Å):
C -0.1 1.6 -1.1
C -0.2 0.2 -0.6
O -0.9 -0.6 -1.5
C 0.3 -0.3 0.6
S 1.3 0.9 1.5
C 0.1 -1.6 1.0
F 0.7 -1.8 2.2
S -0.6 -2.9 0.3
H 0.9 1.8 -1.4
H -0.7 1.7 -2.0
H -0.4 2.3 -0.4
H -1.0 -1.5 -1.1
H 0.6 0.9 2.6

Transition state (Å), 8 kcal/mol above it:
C -0.1 1.6 -1.1
C -0.3 0.2 -0.7
O -0.9 -0.6 -1.4
C 0.3 -0.3 0.5
S 1.3 0.9 1.5
C 0.2 -1.6 1.0
F 0.8 -1.9 2.1
S -0.6 -2.8 0.2
H 0.9 1.8 -1.3
H -0.7 1.7 -2.0
H -0.5 2.3 -0.3
H -0.9 -1.8 -0.8
H 0.4 1.2 2.4

Product (Å), at 7 kcal/mol:
C -0.1 1.7 -1.1
C -0.3 0.2 -0.7
O -0.9 -0.5 -1.5
C 0.3 -0.3 0.5
S 1.3 0.8 1.5
C 0.2 -1.6 0.9
F 0.8 -1.9 2.1
S -0.6 -2.9 0.2
H 0.9 1.9 -1.3
H -0.7 1.8 -2.0
H -0.4 2.3 -0.3
H -1.0 -2.1 -0.8
H 0.4 1.1 2.4

Changing bonds at start, saddle and product (Å; atoms numbered as listed): O3–H12 1.00, 1.38, 1.73; S8–H12 1.99, 1.47, 1.36